Calculated relative energies of isomers, kcal/mol (electronic energies, gas phase; best shapes found; machine-learned potential, ±0.6 kcal/mol)

C=C1OCC(C)=C1F  0.0
C=C(C)C(F)=C=CO  25.7
C=C=C(F)/C(C)=C/O  26.4
C#C/C(F)=C(/C)CO  29.8
C=C=C(F)C1(C)CO1  43.5

C=NC(=O)/N=C\ON  0.0
C=N/C(=N/C=O)ON  3.5
CN=C=NCON=O  27.8
C=NC1=NCONO1  34.1

CN(CC(N)=S)OCO  0.0
CN(CC(=N)S)OCO  12.3
CN(/C=C(\N)S)OCO  16.9

N=C(N)C/C(F)=C\O  0.0
NC1(N)CC1(F)C=O  16.2
CC(N)(N)C(F)=C=O  21.4
N[C@@]12C[C@]1(F)[C@H](O)N2  36.1

CNC(=O)C(C)OCSCO  0.0
C/N=C(/O)C(C)OCSCO  13.9
CN/C(O)=C(/C)OCSCO  25.8

CNC1(O)CCCC1  0.0
C[C@@H]1CC[C@@H](O)N1C  1.8
CN[C@@H]1CC[C@H](C)O1  5.0
C=CCCC(O)NC  18.4